Calculated reactions, lowest barriers found (gas phase, electronic energies; products apart; closed-shell steps only; ±0.4 kcal/mol)

**C=C(CCO)C(C)(C)O**
  CC(C)(O)C1(C)CCO1   Ea = 65.5 kcal/mol, ΔE 0.1 kcal/mol
  CC1(C)OC1(C)CCO   Ea = 68.1 kcal/mol, ΔE 3.9 kcal/mol
  C=CC(=C)C(C)(C)O.O   Ea = 69.2 kcal/mol, ΔE 10.2 kcal/mol  (loss of water)
  C=C(C)C(=C)CCO.O   Ea = 70.5 kcal/mol, ΔE 11.7 kcal/mol  (loss of water)
  CC(C)(O)C1CCOC1   Ea = 76.0 kcal/mol, ΔE -8.4 kcal/mol
  C.C=C(CCO)C(C)=O   Ea = 87.8 kcal/mol, ΔE 4.7 kcal/mol  (loss of methane)
  C=C(C)C(C)(C)O.C=O   Ea = 91.1 kcal/mol, ΔE 18.7 kcal/mol  (loss of formaldehyde)